Computed reactions, easiest found (gas phase, no zero-point energy; products apart; from a machine-learned potential)

reaction, barrier, reaction energy (kcal/mol)
CC(=O)ONC(CC(=O)O)C(=O)O >> CC(=O)O.N=C(CC(=O)O)C(=O)O  38.8 ± 0.9  -25.4 ± 0.9
CC(=O)ONC(CC(=O)O)C(=O)O >> CC(=O)ONC1CC(=O)OC1=O.O  54.1 ± 0.9  13.3 ± 0.9
CC(=O)ONC(CC(=O)O)C(=O)O >> CC(=O)ON.O=C(O)/C=C/C(=O)O  57.0 ± 0.9  18.8 ± 0.9
CC(=O)ONC(CC(=O)O)C(=O)O >> CC(=O)ONC1C=C(O)OC1(O)O  59.6 ± 0.9  28.0 ± 0.9
CC(=O)ONC(CC(=O)O)C(=O)O >> CC(=O)O/N=C/CC(=O)O.O.[C-]#[O+]  69.3 ± 0.9  28.0 ± 0.9
CC(=O)ONC(CC(=O)O)C(=O)O >> C=C(O)ONC(CC(=O)O)C(=O)O  76.6 ± 0.9  23.9 ± 0.9
C=C(C)NC(CCO)C(=O)O >> CC(C)=[NH+]/C(CCO)=C(\[O-])O  47.4 ± 0.8  13.7 ± 0.8
C=C(C)NC(CCO)C(=O)O >> CC1=NC(CCO)C(O)(O)C1  59.8 ± 0.8  -0.8 ± 0.8
C=C(C)NC(CCO)C(=O)O >> CC(C)=NC(CCO)C(=O)O  64.2 ± 0.8  -2.0 ± 0.8
C=C(C)NC(CCO)C(=O)O >> C=CC(NC(=C)C)C(=O)O.O  73.9 ± 0.8  14.2 ± 0.8
C=C(C)NC(CCO)C(=O)O >> C[C@@H]1COCC[C@@H](C(=O)O)N1  75.2 ± 0.8  0.7 ± 0.8
C=C(C)NC(CCO)C(=O)O >> C=C(C)NCCCO.O=C=O  81.9 ± 0.8  -2.2 ± 0.8
C=C(C)NC(CCO)C(=O)O >> CC1=N[C@@H](CCO)[C@H](O)OC1  95.2 ± 0.8  14.3 ± 0.8
C=C(C)NC(CCO)C(=O)O >> C=C(C)NC(C)C(=O)O.C=O  97.4 ± 0.8  21.1 ± 0.8
C[Si](C)(C)[C@@H](N[C@@H]1CO1)C(=O)O >> C[Si](C)(C)C(/N=C/CO)C(=O)O  34.1 ± 0.8  -16.4 ± 0.8
C[Si](C)(C)[C@@H](N[C@@H]1CO1)C(=O)O >> CC(=O)NC(C(=O)O)[Si](C)(C)C  61.4 ± 2.2  -46.3 ± 0.8
C[Si](C)(C)[C@@H](N[C@@H]1CO1)C(=O)O >> C[Si](C)(C)[C@@H]([NH2+][C@@H]1[CH-]O1)C(=O)O  72.1 ± 0.9  68.2 ± 0.8
C[Si](C)(C)[C@@H](N[C@@H]1CO1)C(=O)O >> C[Si](C)(C)C(=C=O)NC1CO1.O  75.4 ± 0.8  33.7 ± 0.8
C[Si](C)(C)[C@@H](N[C@@H]1CO1)C(=O)O >> C[Si](C)(C)C=C(O)O.N=C1CO1  81.3 ± 0.8  36.9 ± 0.8
O=CNC(C(=O)O)c1ccccc1 >> NC(C(=O)OC=O)c1ccccc1  42.4 ± 0.9  16.8 ± 0.9
O=CNC(C(=O)O)c1ccccc1 >> O=CN[C@@H]1C(=O)O[C@H]2C=CC=C[C@@H]21  77.6 ± 0.9  34.0 ± 0.9
O=CNC(C(=O)O)c1ccccc1 >> O=C(O)[C@@H]1N=CO[C@@]12C=CC=CC2  78.3 ± 0.9  35.9 ± 0.9
O=CNC(C(=O)O)c1ccccc1 >> O=C=O.O=CNCc1ccccc1  78.4 ± 0.9  -6.1 ± 0.9
C=CCNC(C(=O)O)[N+](=O)[O-] >> C=CC/N=C/C(=O)O.O=NO  28.3 ± 0.8  13.4 ± 0.8
C=CCNC(C(=O)O)[N+](=O)[O-] >> C=CC/N=C\C(=O)O.O=NO  32.0 ± 0.8  16.1 ± 0.8
C=CCNC(C(=O)O)[N+](=O)[O-] >> C=CCN/C=[N+](\[O-])O.O=C=O  32.5 ± 0.8  1.2 ± 0.8
C=CCNC(C(=O)O)[N+](=O)[O-] >> O=C(O)[C@@H]1NC[C@H]2CON1O2  34.1 ± 0.8  -2.4 ± 0.8
C=CCNC(C(=O)O)[N+](=O)[O-] >> C=CCNC(ON=O)C(=O)O  50.0 ± 0.8  -0.8 ± 0.8
C=CCNC(C(=O)O)[N+](=O)[O-] >> C=CCN/C=[N+](\[O-])OC(=O)O  61.5 ± 0.8  12.3 ± 0.8
CC(Nc1cccs1)C(=O)O >> CC(/[NH+]=C1\CC=CS1)=C(/[O-])O  51.8 ± 0.8  30.6 ± 0.8
CC(Nc1cccs1)C(=O)O >> C/C=N\c1cccs1.O.[C-]#[O+]  69.5 ± 0.8  33.6 ± 0.8
CC(Nc1cccs1)C(=O)O >> C[C@@H]1N[C@@H]2SC=C[C@H]2OC1=O  74.5 ± 0.8  22.7 ± 0.8
CC(Nc1cccs1)C(=O)O >> CCNc1cccs1.O=C=O  77.5 ± 0.8  -4.3 ± 0.8
CC(Nc1cccs1)C(=O)O >> CC([N-]c1ccc[sH+]1)C(=O)O  85.6 ± 0.8  58.8 ± 0.8
CC(Nc1cccs1)C(=O)O >> C=C=CC(=S)NC(C)C(=O)O  96.9 ± 0.8  25.5 ± 0.8